Addition, calculated (gas phase, electronic energies; relative to separate molecules; closed-shell steps only)

barrier, reaction energy in kcal/mol
CC(=O)O.CC(=O)OCF>>CC(=O)OC(C)(O)OCF  14.1 ± 0.7  1.8 ± 0.7
Br.COC(=O)CC(=O)OC(C)=O>>COC(O)(Br)CC(=O)OC(C)=O  18.0 ± 0.8  3.7 ± 0.9
CC(=O)OC(=O)CN.FB(F)F>>CC(=[OH+])O/C(=C/N)O[B-](F)(F)F  25.5 ± 0.9  12.5 ± 0.8
C=[N+](C)[O-].CC(=O)OC(=O)CN>>CC(=O)OC(=O)CNCN(C)O  25.9 ± 0.9  -15.0 ± 0.8
C=P.CC(=O)OC(C)=O>>C=C(OPC)OC(C)=O  26.4 ± 0.6  -15.3 ± 0.6
Cl.N#Cc1ccc(CF)cc1>>N=C(Cl)c1ccc(CF)cc1  35.8 ± 0.8  -4.7 ± 0.8
C=[N+](C)[O-].FCOc1ccccc1>>CN(O)Cc1cccc(OCF)c1  36.4 ± 0.9  -21.6 ± 0.9
FCc1ccco1.O=CO>>O=COC1C=C(CF)OC1  38.6 ± 0.7  1.5 ± 0.7
C=CO.CC(=O)OC(=O)C[SiH3]>>C=COC(C)(O)OC(=O)C[SiH3]  39.6 ± 0.8  -10.5 ± 0.8
CC(=O)O.CC(=O)OCF>>C=C(OCF)OC(C)(O)O  45.4 ± 0.7  32.7 ± 0.7
C1=CCC=C1.CC(=O)NCF>>CC(=O)N(CF)C1C=CCC1  52.9 ± 0.8  -15.0 ± 0.8
C=CC(=C)C.CF>>C=C(C)C(C)CF  59.9 ± 2.1  -22.9 ± 0.5
C[C@H]1C[C@@]1(C)P.NCPC#CO>>C[C@H]1C[C@]1(P)C[C@H]([C]O)PCN  63.5 ± 2.2  4.9 ± 0.8
C=CC(=C)OC.NCF>>C/C=C(/CNCF)OC  70.4 ± 0.6  -11.0 ± 0.6
OCCCF.c1c[nH]cn1>>OC[C@H](CF)[C@@H]1C=NCN1  70.5 ± 0.7  6.3 ± 0.7